Calculated start, saddle point and product (gas phase, electronic energies; machine-learned potential, ±1.8 kJ/mol)

C[SiH2]/N=C\SC → C[SiH]1CSC=N1.[H][H] (loss of hydrogen)

Start (Å)
C 1.880 1.158 -0.344
Si 0.232 0.808 -1.129
N -0.980 1.030 0.058
C -1.695 0.537 0.962
S -1.852 -1.110 1.569
C -0.659 -2.016 0.583
H 2.124 0.420 0.418
H 1.871 2.141 0.128
H 2.672 1.148 -1.093
H 0.255 -0.531 -1.765
H -0.046 1.781 -2.201
H -2.372 1.168 1.547
H 0.319 -1.542 0.639
H -0.598 -3.010 1.019
H -0.976 -2.088 -0.452

Saddle point (Å), 279 kJ/mol above the start
C 1.839 0.666 -0.376
Si 0.061 0.391 -0.818
N -0.941 1.378 0.204
C -1.809 0.944 1.008
S -2.003 -0.757 1.446
C -0.541 -1.353 0.637
H 2.346 -0.280 -0.191
H 1.907 1.284 0.518
H 2.361 1.175 -1.186
H 0.371 -1.068 -1.645
H -0.427 0.867 -2.125
H -2.509 1.597 1.528
H 0.325 -1.286 1.298
H -0.712 -2.405 0.393
H -0.096 -1.262 -0.750

Product (Å), 7 kJ/mol from the start
C 1.711 0.761 -0.180
Si -0.100 0.466 -0.436
N -1.050 1.778 0.213
C -1.825 1.408 1.145
S -1.969 -0.261 1.733
C -0.764 -0.987 0.594
H 2.302 -0.069 -0.572
H 1.934 0.870 0.882
H 2.026 1.672 -0.689
H 0.828 -2.262 -2.112
H -0.400 0.290 -1.871
H -2.481 2.097 1.678
H 0.019 -1.472 1.177
H -1.261 -1.738 -0.014
H 1.203 -2.664 -1.613

Bond lengths, start to saddle to product (Å; atoms in order): Si2–H10 1.48, 1.71, 3.33; C6–H15 1.09, 1.46, 3.40; Si2–C6 3.42, 2.35, 1.90; H10–H15 2.38, 1.03, 0.74